Computed reactions, easiest found (gas phase, no zero-point energy; reactants and products apart; closed-shell steps only)

Reactant: C=C1NNC1O.CNC(=N)OO
Product: CN[C@@](N)(CC1=NN[C@H]1O)OO
Barrier: 26 ± 1 kcal/mol
Reaction energy: -16 ± 1 kcal/mol

Reactant: C=C1NNC1O.CNC(=N)OO
Product: CNC(=N)OO[C@@]1(C)NN[C@@H]1O
Barrier: 29 ± 1 kcal/mol
Reaction energy: -21 ± 1 kcal/mol


Reactant: C#CC(NN)C(C)=O
Product: C#C/C(NN)=C(\C)O
Barrier: 44 ± 1 kcal/mol
Reaction energy: 0 ± 1 kcal/mol

Reactant: C#CC(NN)C(C)=O
Product: C#CC(=N)C(C)=O.N
Barrier: 54 ± 1 kcal/mol
Reaction energy: -12 ± 1 kcal/mol

Reactant: C#CC(NN)C(C)=O
Product: Cc1occc1NN
Barrier: 57 ± 1 kcal/mol
Reaction energy: -29 ± 1 kcal/mol

Reactant: C#CC(NN)C(C)=O
Product: CC1OC=C=C1NN
Barrier: 59 ± 1 kcal/mol
Reaction energy: 17 ± 1 kcal/mol

Reactant: C#CC(NN)C(C)=O
Product: C#C/C(NN)=C(/C)O
Barrier: 66 ± 1 kcal/mol
Reaction energy: 3 ± 1 kcal/mol


Reactant: C=C/C=C(\C)C/C=C/C
Product: C/C=C/C=C(C)/C=C/C
Barrier: 83 ± 1 kcal/mol
Reaction energy: -7 ± 1 kcal/mol


Reactant: CC1(Br)S[SiH2]C=C=C1O
Product: CC1(Br)S[SiH2]C=CC1=O
Barrier: 33 ± 1 kcal/mol
Reaction energy: -39 ± 1 kcal/mol

Reactant: CC1(Br)S[SiH2]C=C=C1O
Product: C[C@@]1(Br)S[Si@H]2C=C2[C@@H]1O
Barrier: 43 ± 1 kcal/mol
Reaction energy: 12 ± 1 kcal/mol


Reactant: CCOONC.NC=C1CC1
Product: CNOOCCC1(CN)CC1
Barrier: 80 ± 2 kcal/mol
Reaction energy: -29 ± 1 kcal/mol


Reactant: C=C(F)C1=COCC1
Product: FC1=C2CCOC2C1
Barrier: 46 ± 1 kcal/mol
Reaction energy: 26 ± 1 kcal/mol

Reactant: C=C(F)C1=COCC1
Product: C=C(F)C1(C=O)CC1
Barrier: 56 ± 2 kcal/mol
Reaction energy: 9 ± 1 kcal/mol

Reactant: C=C(F)C1=COCC1
Product: C=C(F)/C(C=O)=C/C
Barrier: 68 ± 1 kcal/mol
Reaction energy: 1 ± 1 kcal/mol

Reactant: C=C(F)C1=COCC1
Product: C#CC1=COCC1.F
Barrier: 76 ± 1 kcal/mol
Reaction energy: 28 ± 1 kcal/mol


Reactant: C=C(S)C(N)=O.NCCNN
Product: C=C(S)C(N)(O)NCCNN
Barrier: 37 ± 1 kcal/mol
Reaction energy: 1 ± 1 kcal/mol


Reactant: C=C=[N+]([BH2-]C(=O)S)C=O
Product: C=CN(BC(=O)S)C=O
Barrier: 25 ± 1 kcal/mol
Reaction energy: -43 ± 1 kcal/mol


Reactant: C[BH-](C)O/C(C)=[NH+]\C=C/CCl
Product: CB(C)OC(C)N/C=C\CCl
Barrier: 15 ± 1 kcal/mol
Reaction energy: -27 ± 1 kcal/mol


Reactant: C=C(F)N(O)[C@@H]1C[C@H]1C
Product: C/C(F)=[N+](\[O-])[C@@H]1C[C@H]1C
Barrier: 32 ± 1 kcal/mol
Reaction energy: -3 ± 1 kcal/mol


Reactant: C/C(Cl)=C/NO.C=C(Cl)OC
Product: CO[C@@](C)(Cl)[C@](C)(Cl)/C=N/O
Barrier: 29 ± 1 kcal/mol
Reaction energy: -37 ± 1 kcal/mol

Reactant: C/C(Cl)=C/NO.C=C(Cl)OC
Product: CO[C@@](C)(Cl)[C@@](C)(Cl)/C=N/O
Barrier: 30 ± 1 kcal/mol
Reaction energy: -36 ± 1 kcal/mol

Reactant: C/C(Cl)=C/NO.C=C(Cl)OC
Product: C=C(Cl)[C@@H](C[C@@H](Cl)OC)NO
Barrier: 40 ± 1 kcal/mol
Reaction energy: -23 ± 1 kcal/mol

Reactant: C/C(Cl)=C/NO.C=C(Cl)OC
Product: COC(C)(Cl)ON/C=C(/C)Cl
Barrier: 41 ± 1 kcal/mol
Reaction energy: -27 ± 1 kcal/mol

Reactant: C/C(Cl)=C/NO.C=C(Cl)OC
Product: C=C(Cl)[C@@H](NO)[C@@](C)(Cl)OC
Barrier: 44 ± 1 kcal/mol
Reaction energy: -22 ± 1 kcal/mol

Reactant: C/C(Cl)=C/NO.C=C(Cl)OC
Product: COC(C)(Cl)N(O)/C=C(/C)Cl
Barrier: 48 ± 1 kcal/mol
Reaction energy: -23 ± 1 kcal/mol


Reactant: C[C@@H]1C(=N)[C@@H](S)CN1N
Product: CC(C=N)N(N)CC=S
Barrier: 78 ± 1 kcal/mol
Reaction energy: 24 ± 1 kcal/mol

Reactant: C[C@@H]1C(=N)[C@@H](S)CN1N
Product: CCN(N)CC(S)C#N
Barrier: 101 ± 1 kcal/mol
Reaction energy: 7 ± 1 kcal/mol

Reactant: C[C@@H]1C(=N)[C@@H](S)CN1N
Product: CC(C(=N)C=S)N(C)N
Barrier: 102 ± 1 kcal/mol
Reaction energy: 20 ± 1 kcal/mol